Calculated reactions and barriers (electronic energies, gas phase; reactants and products apart; closed-shell steps only)

C1=CC(=[CH2:1])/C(=C\[CH3:2])C1 → C1=CC([CH3:1])=C(C=[CH2:2])C1 ([1,5] hydrogen shift): broken C2-H3; formed C1-H3; Ea = 35.8 ± 0.4 kcal/mol   ΔE = -4.5 ± 0.3 kcal/mol

C/[CH:2]=C1/CC=CC1=[CH2:1] → C[CH:2]1C2=C(C=CC2)[CH2:1]1 (ring closure (ring of 4)): formed C1-C2; Ea = 58.8 ± 0.3 kcal/mol   ΔE = 22.3 ± 0.3 kcal/mol

C/C=C1\C(=[CH2:1])C=C[CH2:2]1 → C/C=C1\C([CH3:1])=CC=[CH:2]1 ([1,5] hydrogen shift): broken C2-H3; formed C1-H3; Ea = 78.4 ± 0.3 kcal/mol   ΔE = -4.5 ± 0.3 kcal/mol

C=C1[CH:1]=[CH:2]C/[C:3]1=C/[CH3:4] → C=C1[CH2:1][C@@H:2]2C[C@:3]12C=[CH2:4] (rearrangement): broken C4-H5; formed C1-H5, C2-C3; Ea = 85.1 ± 0.4 kcal/mol   ΔE = 34.5 ± 0.3 kcal/mol

C/C=C1\[C:2](=[CH2:1])[CH:3]=C[CH2:4]1 → C/C=C1\[C@H:2]2[CH2:1][C@H:3]2C=[CH:4]1 (rearrangement): broken C4-H5; formed C1-C3, C2-H5; Ea = 98.7 ± 2.0 kcal/mol   ΔE = 7.0 ± 0.3 kcal/mol

---

O=[N:1][P:2](CCCCl)[OH:3] → ClCCC[P:2]=[O:3].O=[NH:1] (fragmentation): broken N1-P2, O3-H4; formed N1-H4; Ea = 37.2 ± 2.1 kcal/mol   ΔE = 28.3 ± 2.1 kcal/mol

O[P:2](N=[O:1])[CH2:3][CH2:4]CCl → ClC[CH:4]=[CH2:3].O/[P:2]=N\[OH:1] (fragmentation): broken P2-C3, C4-H5; formed O1-H5; Ea = 38.6 ± 2.1 kcal/mol   ΔE = 9.7 ± 2.1 kcal/mol

O=[N:1]P(O)[CH2:2]CCCl → [O-]/[NH+:1]=P(/O)=[CH:2]/CCCl ([1,3] hydrogen shift): broken C2-H3; formed N1-H3; Ea = 46.0 ± 2.1 kcal/mol   ΔE = 29.1 ± 2.1 kcal/mol

O=[N:1][P:2](O)[CH2:3]CCCl → [O-]/[N+:1](=[P:2]/O)[CH2:3]CCCl ([1,2] shift of a group): broken P2-C3; formed N1-C3; Ea = 58.6 ± 2.1 kcal/mol   ΔE = -1.4 ± 2.1 kcal/mol

O=NP(O)C[CH2:1][CH2:2][Cl:3] → O=NP(O)C[CH:1]=[CH2:2].[ClH:3] (loss of hydrogen chloride): broken C1-H4, C2-Cl3; formed Cl3-H4; Ea = 61.1 ± 2.1 kcal/mol   ΔE = 18.8 ± 2.1 kcal/mol

O=NP(CC[CH2:2][Cl:3])[OH:1] → O=NP1CC[CH2:2][O:1]1.[ClH:3] (loss of hydrogen chloride): broken O1-H4, C2-Cl3; formed O1-C2, Cl3-H4; Ea = 61.9 ± 2.1 kcal/mol   ΔE = 11.0 ± 2.1 kcal/mol

---

CN1C[C:1](C)=C2[CH2:2][CH:3]2C1 → CN1C[C@:1]2(C)C(=[CH2:2])[C@@H:3]2C1 ([1,3] shift of a group): broken C2-C3; formed C1-C3; Ea = 38.1 ± 2.1 kcal/mol   ΔE = -9.2 ± 0.6 kcal/mol

CC1=C2C[CH:1]2[CH2:2][N:3](C)[CH2:4]1 → CC(C1=[CH:1]C1)=[CH2:4].C[N:3]=[CH2:2] (retro-[4+2] cycloaddition): broken C1-C2, N3-C4; Ea = 60.1 ± 0.7 kcal/mol   ΔE = 34.7 ± 0.6 kcal/mol

CC1=C2C(C[N:2](C)C1)[CH2:1]2 → CC1=C2C(C[NH+:2](C)C1)[CH-:1]2 (hydrogen shift): broken C1-H3; formed N2-H3; Ea = 71.9 ± 0.6 kcal/mol   ΔE = 60.2 ± 0.6 kcal/mol

---

O=C1N=NC=[CH:1]1.O=C=[N:2]CCO → O=C=[N+:2](CCO)[CH:1]1C=NN=C1[O-] (addition): formed C1-N2; Ea = 31.4 ± 0.9 kcal/mol   ΔE = 25.1 ± 0.8 kcal/mol

O=C1[CH:1]=CN=[N:2]1.O=C=NC[CH2:3]O → O=C=NC[CH:3](O)[N:2]1N=C[CH2:1]C1=O (addition): broken C3-H4; formed C1-H4, N2-C3; Ea = 36.7 ± 0.9 kcal/mol   ΔE = -48.3 ± 0.8 kcal/mol

O=C1N=N[CH:2]=[CH:1]1.O=[C:3]=N[CH2:4]CO → O=C1N=N[CH:2]([C:3](=O)/N=[CH:4]/CO)[CH2:1]1 (addition): broken C4-H5; formed C1-H5, C2-C3; Ea = 37.9 ± 0.8 kcal/mol   ΔE = -18.7 ± 0.8 kcal/mol

O=C1[CH:1]=CN=[N:2]1.O=C=NCC[OH:3] → O=C=NCC[O:3][CH:1]1C=N[NH:2]C1=O (addition): broken O3-H4; formed C1-O3, N2-H4; Ea = 45.5 ± 0.8 kcal/mol   ΔE = -33.7 ± 0.9 kcal/mol

---

F[C@@H]1C[C@@H:1]2[CH2:2][C@H:3]1[NH:4]2 → FC(C[CH:1]=[NH:4])[CH:3]=[CH2:2] (rearrangement): broken C1-C2, C3-N4; Ea = 48.1 ± 2.1 kcal/mol   ΔE = -3.5 ± 0.5 kcal/mol

C1[C@H]2N[C@@H]1[CH2:3][C@H:2]2[F:1] → C1[C@H]2N[C@@H]1[CH:3]=[CH:2]2.[FH:1] (loss of hydrogen fluoride): broken F1-C2, C3-H4; formed F1-H4; Ea = 70.6 ± 0.5 kcal/mol   ΔE = 31.5 ± 0.5 kcal/mol

F[C@@H:1]1C[C@@H]2C[C@H:2]1[NH:3]2 → F[CH2:1]CC1C[CH:2]=[N:3]1 (rearrangement): broken C1-C2, N3-H4; formed C1-H4; Ea = 74.3 ± 2.1 kcal/mol   ΔE = 5.3 ± 0.5 kcal/mol

---

C/C=C\[CH2:4][CH2:3][O:2]C#[CH:1] → C(=[CH2:1])=[O:2].C/C=C\[CH:4]=[CH2:3] (loss of ketene): broken O2-C3, C4-H5; formed C1-H5; Ea = 36.5 ± 0.3 kcal/mol   ΔE = -20.8 ± 0.3 kcal/mol

C/[CH:5]=[CH:4]\C[CH2:3][O:2]C#[CH:1] → C[CH:5]([CH:1]=C=[O:2])[CH:4]1C[CH2:3]1 (rearrangement): broken O2-C3; formed C1-C5, C3-C4; Ea = 51.9 ± 0.4 kcal/mol   ΔE = -33.5 ± 0.3 kcal/mol

C#CO[CH2:1][CH2:2]/C=C\[CH3:3] → C#CO[CH3:1].C(C=[CH2:3])=[CH2:2] (loss of butadiene): broken C1-C2, C3-H4; formed C1-H4; Ea = 80.2 ± 2.0 kcal/mol   ΔE = 24.1 ± 0.3 kcal/mol

---

O[CH:3]1C(=[CH2:1])C=C=[N:2]1 → O[CH:3]1/C(=C\C#[N:2])[CH2:1]1 ([1,5] shift of a group): broken N2-C3; formed C1-C3; Ea = 7.2 ± 2.1 kcal/mol   ΔE = -42.4 ± 2.1 kcal/mol

O[CH:2]1N=C=CC1=[CH2:1] → O[C:2]1=C([CH3:1])C=C=N1 ([1,3] hydrogen shift): broken C2-H3; formed C1-H3; Ea = 60.6 ± 2.1 kcal/mol   ΔE = -11.6 ± 2.1 kcal/mol

---

C1SOO[C:2]1=[O:1].O=C1C(C(S)=[CH2:3])=[N:4]1 → O=C1C2=C(S)[CH2:3][O:1][C:2]3(CSOO3)[N:4]12 ([4+2] cycloaddition): formed O1-C3, C2-N4; Ea = 33.5 ± 0.9 kcal/mol   ΔE = 6.5 ± 0.9 kcal/mol

---

OC(/C=C\[O:2][CH3:3])=[CH2:1] → O/C(=C/C=[O:2])[CH2:1][CH3:3] ([1,5] shift of a group): broken O2-C3; formed C1-C3; Ea = 58.2 ± 0.4 kcal/mol   ΔE = -20.9 ± 0.3 kcal/mol

CO/C=C\C(=[CH2:1])[OH:2] → CO/C=C\C([CH3:1])=[O:2] ([1,3] hydrogen shift): broken O2-H3; formed C1-H3; Ea = 59.0 ± 0.3 kcal/mol   ΔE = -9.7 ± 0.3 kcal/mol

C=C(O)/[CH:1]=[CH:2]\[O:3][CH3:4] → C=C(O)[CH2:1][C:2](=[O:3])[CH3:4] (rearrangement): broken C2-H5, O3-C4; formed C1-H5, C2-C4; Ea = 72.6 ± 0.4 kcal/mol   ΔE = -23.2 ± 0.3 kcal/mol

C=C(O)/[CH:1]=C\[O:2][CH3:3] → C=C(O)[CH:1](C=[O:2])[CH3:3] ([1,3] shift of a group): broken O2-C3; formed C1-C3; Ea = 76.4 ± 0.3 kcal/mol   ΔE = -15.6 ± 0.3 kcal/mol

CO/C=C\[C:2](=[CH2:1])[OH:3] → CO/C=C\[C:2]#[CH:1].[OH2:3] (loss of water): broken C1-H4, C2-O3; formed O3-H4; Ea = 83.7 ± 0.3 kcal/mol   ΔE = 31.7 ± 0.3 kcal/mol

---

F[C:1]#C[C@@H:2]1C[C@@:3]12N=[CH:4]2 → F[C:1]1=C=[CH:2]C[C:3]2=N[CH:4]12 ([3,3] sigmatropic shift): broken C2-C3; formed C1-C4; Ea = 30.6 ± 0.6 kcal/mol   ΔE = -21.3 ± 0.6 kcal/mol

---

CCC[C@:1]1(C)[CH2:2][C@H:3](C)[CH2:4]1 → CCC[C:1](C)=[CH2:4].C[CH:3]=[CH2:2] (retro-[2+2] cycloaddition): broken C1-C2, C3-C4; Ea = 68.4 ± 2.0 kcal/mol   ΔE = 20.8 ± 0.4 kcal/mol

---

FC(C#[N:1])=C1CCC[CH2:2]1 → FC(=C=[NH:1])C1=[CH:2]CCC1 ([1,5] hydrogen shift): broken C2-H3; formed N1-H3; Ea = 62.8 ± 0.6 kcal/mol   ΔE = 28.5 ± 0.6 kcal/mol

N#C[C:1](F)=C1C[CH2:2][CH2:3][CH2:4]1 → N#C[CH:1](F)C(C[CH:2]=[CH2:3])=[CH2:4] (rearrangement): broken C2-H5, C3-C4; formed C1-H5; Ea = 83.7 ± 2.1 kcal/mol   ΔE = 21.7 ± 0.6 kcal/mol